Computed reactant, transition state and product (gas phase, electronic energies; ±0.5 kcal/mol)

C/C(=C\O)C(O)CO → C[C@H]1[C@@H](O)CO[C@@H]1O

Start (Å)
C -1.463 -1.121 0.089
C -0.725 0.143 -0.241
C -1.297 1.341 -0.370
O -2.617 1.638 -0.208
C 0.756 0.002 -0.456
O 1.259 1.092 -1.200
C 1.508 -0.076 0.865
O 2.911 -0.173 0.643
H -1.450 -1.807 -0.760
H -2.506 -0.954 0.355
H -1.009 -1.644 0.932
H -0.724 2.211 -0.646
H -3.097 0.840 0.027
H 0.934 -0.935 -1.007
H 2.212 1.090 -1.063
H 1.350 0.856 1.405
H 1.146 -0.903 1.479
H 3.112 -1.067 0.359

Saddle point (Å), 65.6 kcal/mol above the start
C 1.375 -1.246 -0.658
C 0.307 -0.236 -0.327
C 0.573 1.178 -0.305
O 1.304 1.759 -1.243
C -0.699 -0.497 0.754
O -0.240 -0.314 2.101
C -1.756 0.619 0.501
O -1.348 1.301 -0.679
H 2.054 -1.436 0.180
H 1.994 -0.943 -1.504
H 0.915 -2.194 -0.934
H 0.457 1.823 0.557
H 1.440 1.130 -1.962
H -1.125 -1.499 0.655
H 0.363 -1.031 2.309
H -2.757 0.213 0.369
H -1.755 1.303 1.350
H -0.742 0.315 -1.120

Product (Å), -12.2 kcal/mol from the start
C 1.548 -1.077 -0.267
C 0.231 -0.346 -0.430
C 0.351 1.172 -0.462
O 0.847 1.702 -1.647
C -0.795 -0.544 0.680
O -0.228 -0.418 1.976
C -1.712 0.656 0.476
O -0.969 1.640 -0.245
H 2.059 -0.765 0.643
H 2.209 -0.855 -1.103
H 1.401 -2.157 -0.231
H 1.021 1.532 0.323
H 0.199 1.521 -2.333
H -1.334 -1.489 0.589
H 0.393 -1.138 2.109
H -2.597 0.394 -0.106
H -2.019 1.056 1.442
H -0.246 -0.641 -1.370

Bond lengths, start to saddle to product (Å; atoms in order): O8-H18 0.96, 1.24, 2.64; C2-H18 4.07, 1.43, 1.10; C3-O8 4.59, 1.96, 1.42


C=C(CC)C(C)/C(Cl)=C\O → C=C(CC)[C@@H](C)[C@H](Cl)C=O ([1,3] hydrogen shift)

Start (Å)
C -0.613 -0.781 -1.785
C -0.063 0.068 -0.916
C 0.996 1.047 -1.352
C 2.318 0.889 -0.603
C -0.448 0.095 0.554
C -0.813 1.508 1.024
C -1.516 -0.899 0.912
Cl -3.169 -0.431 0.644
C -1.301 -2.127 1.389
O -0.082 -2.692 1.600
H -0.313 -0.772 -2.824
H -1.374 -1.489 -1.491
H 1.166 0.912 -2.421
H 0.631 2.069 -1.222
H 2.702 -0.125 -0.709
H 2.209 1.100 0.461
H 3.066 1.575 -0.996
H 0.441 -0.191 1.132
H -1.148 1.485 2.059
H 0.048 2.169 0.958
H -1.614 1.921 0.414
H -2.112 -2.788 1.655
H 0.599 -2.137 1.209

Saddle point (Å), 63.8 kcal/mol above the start
C -0.465 -0.632 -1.987
C 0.026 0.122 -1.002
C 1.112 1.132 -1.278
C 2.428 0.793 -0.578
C -0.425 -0.003 0.439
C -0.976 1.326 0.971
C -1.402 -1.162 0.681
Cl -3.074 -0.842 0.212
C -1.264 -1.853 1.914
O -0.235 -2.611 1.867
H -0.109 -0.505 -3.001
H -1.226 -1.379 -1.815
H 1.276 1.170 -2.355
H 0.789 2.130 -0.977
H 2.759 -0.208 -0.852
H 2.332 0.828 0.508
H 3.208 1.499 -0.860
H 0.460 -0.254 1.033
H -1.306 1.216 2.005
H -0.213 2.100 0.942
H -1.824 1.656 0.376
H -1.899 -1.848 2.797
H -0.366 -2.268 0.649

Product (Å), -7.7 kcal/mol from the start
C -0.607 -0.478 -2.069
C 0.017 0.118 -1.050
C 1.123 1.109 -1.312
C 2.443 0.751 -0.634
C -0.305 -0.140 0.405
C -0.668 1.149 1.146
C -1.330 -1.237 0.635
Cl -3.018 -0.742 0.291
C -1.318 -1.779 2.054
O -0.384 -1.652 2.804
H -0.316 -0.262 -3.088
H -1.428 -1.167 -1.935
H 1.272 1.178 -2.389
H 0.808 2.100 -0.978
H 2.760 -0.254 -0.910
H 2.364 0.792 0.452
H 3.225 1.447 -0.931
H 0.601 -0.535 0.875
H -0.952 0.935 2.174
H 0.183 1.826 1.173
H -1.497 1.656 0.654
H -2.228 -2.325 2.348
H -1.133 -2.083 -0.028

Bond lengths, start to saddle to product (Å; atoms in order): O10-H23 0.96, 1.27, 2.96; C7-H23 2.47, 1.52, 1.09